Isomers, calculated energies in kcal/mol (gas phase, electronic energies; best shapes found)

| isomer | energy |
|---|---|
| O=C1NCSN=C1O | 0.0 |
| O=C=NC/C(O)=[NH+]/[S-] | 8.3 ± 2.1 |
| O=C=NC/C(O)=N\S | 10.8 ± 2.1 |
| O=C1NCC1(O)N=S | 41.5 ± 2.1 |
| O=C=[NH+]C/C(O)=N\[S-] | 59.8 ± 2.1 |
| O=C1NCC1([O-])[NH+]=S | 71.3 ± 2.1 |

| isomer | energy |
|---|---|
| CC[C@]1(N)OC[C@@H]([SiH3])[C@@H]1C | 0.0 |
| CCC(=N)[C@@H](C)[C@H]([SiH3])CO | 10.9 ± 0.7 |
| C/C=C(\N)[C@@H](C)[C@H]([SiH3])CO | 13.8 ± 0.7 |
| CC/C(N)=C(/C)C([SiH3])CO | 14.8 ± 0.7 |

| isomer | energy |
|---|---|
| FC1=CNNC1 | 0.0 |
| FC1C=[NH+][N-]C1 | 2.3 ± 0.4 |
| C=C(F)[CH-][NH+]=N | 12.2 ± 0.4 |
| FC1[C]NNC1 | 22.6 ± 0.4 |
| FC1=C[N-][NH2+]C1 | 29.9 ± 0.4 |

| isomer | energy |
|---|---|
| C#CC(=C)/C=C/C | 0.0 |
| C=C=C1C/C1=C\C | 27.7 ± 0.3 |
| C#CC1=C(CC)C1 | 31.6 ± 0.3 |
| C=C=C1CC12CC2 | 34.6 ± 0.3 |
| C=C=C1C=C1CC | 38.4 ± 0.3 |
| CCC1=C=C=CC1 | 62.7 ± 2.0 |